Calculated reaction path (electronic energies, gas phase; from a machine-learned potential, ±0.4 kcal/mol)

C[S-].FCCS → CS.FCC[S-] (hydrogen transfer between molecules)

14
reactant, positions in Å
C 0.3 -0.6 -1.2
S 1.3 0.9 -1.0
C -1.1 -0.3 -1.8
F -1.0 0.0 -3.1
H 0.2 -1.0 -0.2
H 0.8 -1.3 -1.8
H 0.6 1.3 0.1
H -1.5 0.6 -1.3
H -1.7 -1.2 -1.7
C 0.4 -0.0 2.4
S -0.7 1.2 1.7
H 0.8 0.3 3.4
H -0.1 -1.0 2.6
H 1.3 -0.2 1.8

14
transition state, 0.7 kcal/mol above the reactant
C 0.3 -0.6 -1.2
S 1.3 0.9 -1.0
C -1.1 -0.3 -1.8
F -1.0 -0.1 -3.2
H 0.1 -1.0 -0.2
H 0.8 -1.3 -1.8
H 0.4 1.3 0.3
H -1.6 0.5 -1.3
H -1.7 -1.2 -1.7
C 0.5 0.0 2.4
S -0.5 1.3 1.7
H 0.9 0.4 3.4
H 0.0 -0.9 2.6
H 1.4 -0.2 1.8

14
product, -0.1 kcal/mol relative to the reactant
C 0.3 -0.6 -1.2
S 1.4 0.8 -1.0
C -1.0 -0.4 -1.8
F -0.9 -0.1 -3.2
H 0.1 -1.1 -0.2
H 0.8 -1.4 -1.8
H 0.2 1.4 0.5
H -1.5 0.5 -1.4
H -1.7 -1.2 -1.7
C 0.5 0.1 2.4
S -0.6 1.3 1.7
H 0.9 0.4 3.4
H -0.0 -0.9 2.6
H 1.3 -0.1 1.7

Bond lengths, start to saddle to product (Å; atoms in order): S2–H7 1.42, 1.63, 2.04; H7–S11 2.04, 1.66, 1.42